Calculated reaction energies (gas phase, electronic energies; products apart; machine-learned potential, ±0.8 kcal/mol)

C/C=N/[S:1][C:2]1(C)C=CC=C[NH:3]1>>C/C=N/[SH:1].C[c:2]1cccc[n:3]1
broken S1–C2, N3–H4; formed S1–H4
energy change -3.8 kcal/mol

C/C=N/SC1(C)[CH:1]=CC=C[NH:2]1>>C/C=N/SC1(C)[CH2:1]C=CC=[N:2]1
broken N2–H3; formed C1–H3
energy change 4.0 kcal/mol

C/C=N/SC1(C)[CH:1]=CC=[CH:2][NH:3]1>>C/C=N/S[C@@]1(C)[C@H:1]2C=C[CH2:2][N:3]12
broken N3–H4; formed C1–N3, C2–H4
energy change 25.2 kcal/mol